Calculated reactions and barriers (gas phase, no zero-point energy; relative to separate molecules; closed-shell steps only; machine-learned potential, ±0.8 kcal/mol)

reactant: C[NH:1]OCF.F[C:3](C1=NC1)=[CH2:2]
product: C[N:1](OCF)[CH2:2][CH:3](F)C1=NC1
bonds: broken N1-H4; formed N1-C2, H4-C3
reaction energy: -17.3 kcal/mol
barrier: 42.9 kcal/mol

reactant: C[NH:1]OCF.FC(C1=[N:3]C1)=[CH2:2]
product: C[N:1](OCF)[CH2:2]/C(F)=C1\C[NH:3]1
bonds: broken N1-H4; formed N1-C2, H4-N3
reaction energy: -13.7 kcal/mol
barrier: 58.5 kcal/mol

---

reactant: CC1([OH:3])[BH2-][NH2+]C1.C[C:1](C)=[C:2]1NN1
product: CC1([O:3][C:2]2([CH:1](C)C)NN2)[BH2-][NH2+]C1
bonds: broken O3-H4; formed C1-H4, C2-O3
reaction energy: -27.2 kcal/mol
barrier: 53.0 kcal/mol